[1,2] hydrogen shift, calculated (gas phase, electronic energies; closed-shell steps only; ±0.6 kcal/mol)

(barrier, reaction energy; kcal/mol)
OC(CF)COC/C(Cl)=N\S>>OC(CF)COC/C(Cl)=[NH+]\[S-]  51.0  6.7
C=NCC#CSC(C)=S>>C=N/C=C\[C]SC(C)=S  61.7  28.3
C1=NO[C@H]2C[C@@H]12>>[C]1NO[C@H]2C[C@@H]12  71.1  33.4
C#CN1CN=CC1=C=C=O>>C#C[NH+]1C=NC=C1C#C[O-]  76.3  50.3
CS(=O)(=O)C1=NCCO1>>CS(=O)([O-])=C1[NH+]=CCO1  83.1  39.6
C=CC(C)N(C)C(=C)F>>C=CC(C)[NH+]([CH2-])C(=C)F  89.0  70.1